Lowest calculated barriers found (electronic energies, gas phase; products apart; closed-shell steps only)

Start: COS(=O)(=O)OC[Si](C)(C)C
* COS1(=O)(O[Si](C)(C)C)CO1, activation energy 53.8 ± 0.8 kcal/mol, ΔE = 35.8 ± 0.8 kcal/mol
* COS(=O)OCO[Si](C)(C)C, activation energy 66.1 ± 0.8 kcal/mol, ΔE = -17.7 ± 0.8 kcal/mol
* CCOS(=O)(=O)O[Si](C)(C)C, activation energy 90.1 ± 0.8 kcal/mol, ΔE = -44.9 ± 0.8 kcal/mol
* COS1(C)(=O)OC[Si](C)(C)O1, activation energy 90.2 ± 0.8 kcal/mol, ΔE = 23.2 ± 0.8 kcal/mol
* CO.C[Si]1(C)COS(=O)(=O)C1, activation energy 95.1 ± 2.1 kcal/mol, ΔE = 9.7 ± 0.8 kcal/mol  (loss of methanol)
* C.C=[Si](C)COS(=O)(=O)OC, activation energy 98.1 ± 0.8 kcal/mol, ΔE = 54.6 ± 0.8 kcal/mol  (loss of methane)
Start: COS(=O)(=O)OCOC(C)=O
* C=O.COS(=O)(=O)OC(C)=O, activation energy 67.5 ± 0.8 kcal/mol, ΔE = 25.6 ± 0.8 kcal/mol  (loss of formaldehyde)
* C=C=O.COS(=O)(=O)OCO, activation energy 72.5 ± 0.8 kcal/mol, ΔE = 37.0 ± 0.8 kcal/mol  (loss of ketene)
* C=O.COC(C)=O.O=S(=O)=O, activation energy 74.1 ± 0.8 kcal/mol, ΔE = 40.2 ± 0.8 kcal/mol
* C.CC(=O)OC=O.O=S(=O)=O, activation energy 79.4 ± 0.8 kcal/mol, ΔE = 22.8 ± 0.8 kcal/mol
* C=C(O)OCOS(=O)(=O)OC, activation energy 79.8 ± 0.8 kcal/mol, ΔE = 29.6 ± 0.8 kcal/mol  ([1,3] hydrogen shift)
* CC(=O)OC=O.COS(=O)O, activation energy 83.3 ± 0.8 kcal/mol, ΔE = 14.1 ± 0.8 kcal/mol
* CC(=O)OC=O.CO[SH](=O)=O, activation energy 103.2 ± 0.8 kcal/mol, ΔE = 19.2 ± 0.8 kcal/mol
* COCOS(=O)(=O)OC.[C-]#[O+], activation energy 110.7 ± 0.8 kcal/mol, ΔE = 26.2 ± 0.8 kcal/mol  (loss of carbon monoxide)
Start: COS(=O)(=O)OCCF
* C=CF.COS(=O)(=O)O, activation energy 50.3 ± 0.7 kcal/mol, ΔE = 15.7 ± 0.6 kcal/mol
* C=COS(=O)(=O)OC.F, activation energy 70.2 ± 0.6 kcal/mol, ΔE = 13.1 ± 0.6 kcal/mol  (loss of hydrogen fluoride)
* COS1(=O)(O)OC1CF, activation energy 76.9 ± 0.6 kcal/mol, ΔE = 62.1 ± 0.6 kcal/mol
Start: COS(=O)(=O)OCO
* C=O.COS(=O)(=O)O, activation energy 19.0 ± 0.6 kcal/mol, ΔE = 15.7 ± 0.6 kcal/mol  (loss of formaldehyde)
* COS1(=O)(O)OC1O, activation energy 77.4 ± 0.6 kcal/mol, ΔE = 62.2 ± 0.9 kcal/mol
* O=S1(O)(OCO)CO1, activation energy 81.6 ± 0.6 kcal/mol, ΔE = 66.2 ± 0.6 kcal/mol
* COS(=O)(=O)OC=O.[H][H], activation energy 96.8 ± 0.6 kcal/mol, ΔE = 22.5 ± 0.6 kcal/mol  (loss of hydrogen)